Easiest reactions found, calculated (gas phase, electronic energies; products apart; ±0.6 kcal/mol)

OCCOC(O)Cl
- Cl.O=COCCO: Ea = 14.5 kcal/mol; ΔE -3.5 kcal/mol
- O=CCl.OCCO: Ea = 47.3 kcal/mol; ΔE 9.8 kcal/mol
- O=CO.OCCCl: Ea = 58.2 kcal/mol; ΔE -7.3 kcal/mol
- C=COC(O)Cl.O: Ea = 75.9 kcal/mol; ΔE 11.7 kcal/mol


CC1(CCl)CN=C1N
- C=N/C(N)=C(/C)CCl: Ea = 37.0 kcal/mol; ΔE 5.5 kcal/mol
- CC1(Cl)CCN=C1N: Ea = 52.9 kcal/mol; ΔE -23.5 kcal/mol
- CC1(CCl)CNC1=N: Ea = 60.4 kcal/mol; ΔE -0.1 kcal/mol
- CC1(Cl)CN=C(N)C1: Ea = 62.5 kcal/mol; ΔE -23.1 kcal/mol
- CC(CCl)CN=C=N: Ea = 92.1 kcal/mol; ΔE -1.8 kcal/mol